Calculated reactions, lowest barriers found (gas phase, no zero-point energy; products apart; closed-shell steps only)

Start: O=C1CC(Cl)PO1
- O=C1CCP(Cl)O1: barrier 223 ± 2 kJ/mol; ΔE -120 ± 2 kJ/mol
- Cl.O=C1CC=PO1: barrier 227 ± 2 kJ/mol; ΔE +42 ± 2 kJ/mol  (loss of hydrogen chloride)
- O=C1CC=[PH](Cl)O1: barrier 237 ± 2 kJ/mol; ΔE +56 ± 2 kJ/mol  ([1,2] shift of a group)
- Cl.O=c1cc[pH]o1: barrier 239 ± 2 kJ/mol; ΔE +54 ± 2 kJ/mol  (loss of hydrogen chloride)
- O=CCC(Cl)P=O: barrier 240 ± 2 kJ/mol; ΔE +92 ± 2 kJ/mol
- O=C=CC(Cl)PO: barrier 289 ± 2 kJ/mol; ΔE +115 ± 2 kJ/mol
- CC(=O)O/P=C/Cl: barrier 341 ± 9 kJ/mol; ΔE +60 ± 2 kJ/mol
Start: CCC(C)(C)NCC(C)=N
- C=C(N)CNC(C)(C)CC: barrier 295 ± 3 kJ/mol; ΔE +23 ± 3 kJ/mol  ([1,3] hydrogen shift)
- C.CC/C(C)=N/CC(C)=N: barrier 364 ± 9 kJ/mol; ΔE +47 ± 3 kJ/mol  (loss of methane)
- CC.CC(=N)CN=C(C)C: barrier 411 ± 3 kJ/mol; ΔE +57 ± 3 kJ/mol  (loss of ethane)
- C.CC/C(C)=N\CC(C)=N: barrier 416 ± 9 kJ/mol; ΔE +51 ± 3 kJ/mol  (loss of methane)
- C.C=NC(C)(C)CC.[C-]#[NH+]: barrier 446 ± 3 kJ/mol; ΔE +190 ± 3 kJ/mol